Loss of bromide, calculated (gas phase, electronic energies; products in contact; closed-shell steps only; machine-learned potential)

(barrier, reaction energy; kJ/mol)
N[C@@H]1C=CC[C@@]1(S)Br>>[Br-].[NH3+]C1C=CC=C1S  207 ± 2  +5 ± 3
CC[C@@]1(OCF)[C@H](P)S[C@H]1Br>>CC/C(=C\SC=P)[OH+]CF.[Br-]  411 ± 4  +285 ± 4
BrC1CCNO1>>[Br-].[NH2+]=CCC=O  264 ± 2  -91 ± 2
F[C@@]1(Br)CN[C@@H](NP)C1>>C=C(F)CN/C=[NH+]/P.[Br-]  223 ± 3  +10 ± 3
F[C@@]1(Br)CN[C@@H](NP)C1>>FC1=CC(NP)[NH2+]C1.[Br-]  241 ± 3  +39 ± 3